Lowest calculated barriers found (gas phase, electronic energies; relative to separate molecules; ±0.8 kcal/mol)

C=C1CCN([SiH3])C1=C

| product | barrier (kcal/mol) | reaction energy (kcal/mol) | kind |
|---|---|---|---|
| C=C1CC[N+](=[SiH2])[C-]1C | 40 | 19 | [1,4] hydrogen shift |
| C=C1CC=[N+]([SiH3])[C-]1C | 85 | 29 | [1,4] hydrogen shift |

---

CO/C=C\CO.NCN=C=O

| product | barrier (kcal/mol) | reaction energy (kcal/mol) | kind |
|---|---|---|---|
| CO/C=C\COC(=O)NCN | 32 | -27 | addition |
| COC(CCO)C(=O)/N=C/N | 35 | -26 | addition |
| COCC(CO)C(=O)/N=C\N | 36 | -30 | addition |
| CO/C=C\C(O)C(=O)NCN | 66 | -25 | addition |

---

C=CC#CC#N.S=C1CCP1

| product | barrier (kcal/mol) | reaction energy (kcal/mol) | kind |
|---|---|---|---|
| N#CC1=C=CCC2(CCP2)S1 | 19 | -19 | [4+2] cycloaddition |
| N#CC1=C=CCSC12CCP2 | 20 | -19 | [4+2] cycloaddition |
| C=CC1=C=C=NC2(CCP2)S1 | 28 | 19 | [4+2] cycloaddition |